Reactions found by calculation (gas phase, electronic energies; closed-shell steps only)

C/C=C\[CH:1]1[O:2][N:3]1C>>C/C=C\[C:1](=[O:2])[NH:3]C
broken C1-H4, O2-N3; formed N3-H4
barrier 169 ± 9 kJ/mol, reaction energy -283 ± 2 kJ/mol

C/C=C\C1[O:1][N:2]1[CH3:3]>>C/C=C\C([OH:1])[N:2]=[CH2:3]
broken O1-N2, C3-H4; formed O1-H4
barrier 208 ± 2 kJ/mol, reaction energy -159 ± 2 kJ/mol